[1,5] hydrogen shift: 10 computed examples (gas phase, no zero-point energy; closed-shell steps only; from a machine-learned potential)

barrier in eV
C/C(O)=C/C1=CCC1 → CC(=O)C=C1CCC1: 1.07 ± 0.01
C#CC(N=N)=C(C)C → C#C/C(=N/N)C(=C)C: 1.27 ± 0.02
CC/C=C(/SC)C(C)=N → C/C=C\C(SC)=C(\C)N: 1.46 ± 0.03
CCP(Br)/C(C)=C/C=N → C=C(/C=C\N)P(Br)CC: 1.94 ± 0.03
C/C=C(F)\C(Cl)=N/Cl → C=C/C(F)=C(/Cl)NCl: 1.98 ± 0.03
C=C=C1C(=C)CCC1C → C#CC1=C(C)CCC1C: 2.04 ± 0.02
C#CC(N=N)=C(C)C → C=C=C(N=N)C(=C)C: 2.19 ± 0.02
C/C=C1/CCCC(N)=C1C → CCC1=C(C)C(N)=CCC1: 2.93 ± 0.03
CC1=NC(=O)C(=S)C2(C)C=C12 → C=C1N=C(O)C(=S)C2(C)C=C12: 3.36 ± 0.03
C/C=C1/CCN=C1F → CCC1=C(F)N=CC1: 3.37 ± 0.03